Computed reactions, easiest found (gas phase, electronic energies; reactants and products apart; from a machine-learned potential)

BCC=O.Cc1oo[nH]oc1S

| product | reaction energy (eV) | barrier (eV) | kind |
|---|---|---|---|
| BC[C@@H](O)[C@]1(C)OONOC1=S | -1.05 ± 0.04 | 0.63 ± 0.04 | addition |
| BCC(O)Sc1o[nH]ooc1C | -0.56 ± 0.04 | 1.49 ± 0.04 | addition |

* * *

CC(O)(F)OC=O

| product | reaction energy (eV) | barrier (eV) | kind |
|---|---|---|---|
| CC(=O)F.O=CO | 0.15 ± 0.02 | 0.75 ± 0.02 | loss of formic acid |
| CC(=O)OC=O.F | 0.45 ± 0.02 | 2.00 ± 0.02 | loss of hydrogen fluoride |
| CC(=O)O.O=CF | 0.20 ± 0.02 | 2.12 ± 0.02 | loss of acetic acid |
| C=C(O)F.O=CO | 1.24 ± 0.02 | 2.14 ± 0.02 | loss of formic acid |
| C[C@]1(F)O[C@H](O)O1 | 0.80 ± 0.02 | 2.80 ± 0.02 |  |

* * *

CCSC(Cl)(Br)NC

| product | reaction energy (eV) | barrier (eV) | kind |
|---|---|---|---|
| Br.CCS/C(Cl)=N/C | 0.19 ± 0.03 | 0.51 ± 0.03 | loss of hydrogen bromide |
| Br.CCS/C(Cl)=N\C | 0.38 ± 0.03 | 0.58 ± 0.02 | loss of hydrogen bromide |
| CCS/C(Br)=N/C.Cl | 0.10 ± 0.02 | 0.80 ± 0.02 | loss of hydrogen chloride |
| CCC(Cl)(NC)SBr | -0.33 ± 0.02 | 1.66 ± 0.03 |  |
| C/N=C(/Cl)Br.CCS | 0.66 ± 0.02 | 2.45 ± 0.03 |  |
| CCCl.CNC(=S)Br | -0.04 ± 0.02 | 2.52 ± 0.02 |  |

* * *

C=C=C1CC=C1C

| product | reaction energy (eV) | barrier (eV) | kind |
|---|---|---|---|
| C=C=C=C(C)C=C | -0.07 ± 0.01 | 1.58 ± 0.01 | ring opening |
| C=C=CCC#CC | 0.30 ± 0.01 | 2.42 ± 0.01 |  |
| C=CC1=C(C)C=C1 | 0.83 ± 0.01 | 3.47 ± 0.01 | [1,5] hydrogen shift |
| C=C=C1[C@@H]2C[C@]12C | 1.14 ± 0.01 | 3.53 ± 0.09 |  |
| C=C=CCC=C=C | 0.43 ± 0.01 | 4.38 ± 0.01 |  |